Isomers, calculated energies in kcal/mol (gas phase, electronic energies; best shapes found; ±0.3 kcal/mol)

isomer,energy
CCC(=O)NSC,0.0
CC/C(O)=N\SC,8.7
[CH2-][SH+]/N=C(/O)CC,59.5

isomer,energy
CC1=CC(O)=CCC1,0.0
C[C@@]12CC[C@@H]1C(=O)C2,20.4
CC1(C=C=O)CCC1,22.2
C=C[C@H]1C(C)=C[C@@H]1O,34.1
C[C@]12C=C(O)[C@H]1CC2,34.3

isomer,energy
CCC(=O)P(Cl)C(C)C,0.0
CCC(=O)C(C)(C)PCl,0.3
CCC1(O)P(Cl)C1(C)C,10.3
CCC1(Cl)P(O)C1(C)C,11.0
C=C(C)C(O)(CC)PCl,15.1

isomer,energy
COC(=O)C(=O)CO,0.0
COCC(=O)C(=O)O,1.9
O=C1COCC1(O)O,5.9
CO/C=C(/O)C(=O)O,8.4
COCC1(O)OC1=O,27.8